Computed reactions and their energies (gas phase, electronic energies; products apart; machine-learned potential, ±0.03 eV)

reaction, reaction energy (eV)
O=S(=O)(O)OCc1ccc(F)cc1>>O=S(=O)([O-])[OH+]Cc1ccc(F)cc1,0.61
O=S(=O)(O)OCc1ccc(F)cc1>>O=S(=O)(O)OCC1=CCC(F)=C=C1,3.27
O=S(=O)(O)OCC1CC1>>O=S(=O)([O-])[OH+]CC1CC1,0.63
O=S(=O)(O)OCC1CC1>>CCC1COS(=O)(=O)O1,-0.56
O=S(=O)(O)OCC1CC1>>CC/C=C\OS(=O)(=O)O,-0.23
O=S(=O)(O)OCC1CC1>>O=S1(O)(O)OCC2CC21,2.19
COCOS(=O)(=O)O>>COCO.O=S(=O)=O,1.11
COCOS(=O)(=O)O>>C=O.COS(=O)(=O)O,0.62
CP(C)COS(=O)(=O)O>>CP(C)C[OH+]S(=O)(=O)[O-],0.67
CP(C)COS(=O)(=O)O>>C.CP1COS(=O)(=O)O1,-0.02
CP(C)COS(=O)(=O)O>>CP(C)OS1(=O)(O)CO1,2.47
CP(C)COS(=O)(=O)O>>CP(C)C1OS1(=O)(O)O,2.45
CP(C)COS(=O)(=O)O>>CP1COS(=O)(=O)C1.O,0.26
O=S(=O)(O)OCC(F)(F)F>>O=S(=O)=O.OCC(F)(F)F,1.02
O=S(=O)(O)OCC(F)(F)F>>F.O=S1(=O)OCC(F)(F)O1,0.54
O=S(=O)(O)OCC(F)(F)F>>O=S1(O)(O)OC1C(F)(F)F,2.84
O=S(=O)(O)OCC(F)(F)F>>F.O=S(=O)(O)OC=C(F)F,1.59
O=S(=O)(O)OCC(F)(F)F>>O=S(=O)(O)OC(F)(F)CF,0.38
CN(C)COS(=O)(=O)O>>CN(C)C[OH+]S(=O)(=O)[O-],0.63
CN(C)COS(=O)(=O)O>>CN(C)C1OS1(=O)(O)O,2.70
CN(C)COS(=O)(=O)O>>CN1COS(=O)(O)(O)C1,1.84
O=S(=O)(O)OCCCO>>O=S(=O)([O-])[OH+]CCCO,0.74
O=S(=O)(O)OCCCO>>C=CCO.O=S(=O)(O)O,0.79
O=S(=O)(O)OCCCO>>C=CCOS(=O)(=O)O.O,0.60
O=S(=O)(O)OCCCO>>O=S1(O)(O)OCC1CO,2.44
O=S(=O)(O)OCCCO>>O=CCCOS(=O)(=O)O.[H][H],0.99
O=S(=O)(O)OCCCO>>C=O.CCOS(=O)(=O)O,0.80
O=C(O)COS(=O)(=O)O>>O=S1(=O)OCC(O)(O)O1,0.58
O=C(O)COS(=O)(=O)O>>O=C(O)CO.O=S(=O)=O,1.21
O=C(O)COS(=O)(=O)O>>O.O=C1COS(=O)(=O)O1,0.95